Partners for CP(C)c1ccco1: lowest calculated barriers found (electronic energies, gas phase; relative to the pair in contact; products in contact; closed-shell steps only; ±0.7 kcal/mol)

| partner | products | barrier (kcal/mol) | reaction energy (kcal/mol) |
|---|---|---|---|
| ammonium | C[PH](C)=C1C=CC=[O+]1.N | 1.9 | -6.0 |
| hydronium | CP(C)c1ccc[oH+]1.O | 2.0 | -5.2 |
| methoxide | CO.CP(C)c1c[c-]co1 | 3.2 | +1.9 |
| bromide | C/P=c1/[cH-]cco1.CBr | 54.6 | +51.6 |
| dihydrogen phosphate | COP(=O)(O)O.C[P-]c1ccco1 | 60.6 | +42.3 |